Computed reactions, easiest found (gas phase, electronic energies; relative to separate molecules; products in contact; machine-learned potential, ±1.1 kcal/mol)

reaction, barrier, reaction energy (kcal/mol)
C#CC(S)C=N.CSC(=O)C=S -> CSC(=O)CSC=C=C(S)C=N | 15.4 | -34.5
C#CC(S)C=N.CSC(=O)C=S -> C#CC(C=N)SSCC(=O)SC | 29.3 | -32.2
Cc1ccc(C2=CC([O-])(F)C=CC2=O)cc1 -> Cc1ccc(C2=C([O-])C=CC(=O)C2F)cc1 | 4.4 | -3.2
Cc1ccc(C2=CC([O-])(F)C=CC2=O)cc1 -> Cc1ccc(C2=CC(=O)C(F)C=C2[O-])cc1 | 6.8 | 2.7
Cc1ccc(C2=CC([O-])(F)C=CC2=O)cc1 -> Cc1ccc(C2=CC(=O)C=CC2=O)cc1.[F-] | 17.1 | 7.4